Isomers, calculated energies in kJ/mol (gas phase, electronic energies; best shapes found)

C=C(C(=O)F)C(C)S  0
C[C@@H]1SC(=O)[C@@H]1CF  4 ± 2
C/C=C(/CF)C(=O)S  41 ± 2
CC(S)C(=C=O)CF  78 ± 2
CC1SC(O)=C1CF  94 ± 2
C[C@@H]([S-])[C@@H](C#[O+])CF  242 ± 9